Calculated reactions (gas phase, electronic energies; ±0.5 kcal/mol)

Start: CC(=S)C(N)=C=C(C)C

| product | barrier (kcal/mol) | kind |
|---|---|---|
| CC(C)=C1C(=N)C1(C)S | 46.2 |  |
| C=C(S)C(N)=C=C(C)C | 61.1 | [1,3] hydrogen shift |
| CC1(C)C=C(N)C(=S)C1 | 98.8 |  |

* * *

Start: C=CC(CO)(OCC)C(C)=O

| product | barrier (kcal/mol) | kind |
|---|---|---|
| C/C=C(\OCC)C(C)=O.C=O | 47.0 | loss of formaldehyde |
| C/C=C(\CO)C(C)=O.CC=O | 47.1 | loss of acetaldehyde |
| C/C=C(/OCC)C(C)=O.C=O | 49.5 | loss of formaldehyde |
| C=C[C@]1(OCC)CO[C@@]1(C)O | 54.4 |  |
| C=C.C=CC(O)(CO)C(C)=O | 71.0 | loss of ethylene |
| CCO[C@]1(C(C)=O)CO[C@@H]1C | 72.9 |  |
| C#C.CCO/C(CO)=C(\C)O | 75.0 | loss of acetylene |
| CCOC1(C(C)=O)CCOC1 | 77.9 |  |